Calculated reaction energies (electronic energies, gas phase; products apart; ±3 kJ/mol)

CC/N=C(\C[CH:3]=[S:4])C(=[CH2:1])[CH3:2]>>CC/N=C1\C[CH:3]([SH:4])[CH2:1]C1=[CH2:2]
broken C2-H5; formed C1-C3, S4-H5
ΔE -66 kJ/mol

CC/N=C(/[C:2](C)=[CH2:1])[CH2:3]C=[S:4]>>CC/N=C1/[C:2](C)([CH3:1])[S:4]C=[CH:3]1
broken C3-H5; formed C1-H5, C2-S4
ΔE -105 kJ/mol

C=C(C)/C(=N/CC)[CH2:1]C=[S:2]>>C=C(C)C(=N/CC)/[CH:1]=C/[SH:2]
broken C1-H3; formed S2-H3
ΔE 0 kJ/mol

C=C(C)/C(=N/[CH2:2][CH3:3])[CH2:1]C=S>>C=C(C)/C(N=[CH2:2])=[CH:1]\C=S.[CH4:3]
broken C1-H4, C2-C3; formed C3-H4
ΔE +69 kJ/mol